Computed barriers and reaction energies (electronic energies, gas phase; reactants and products apart; closed-shell steps only; from a machine-learned potential)

reactant: C[NH:2]/C(C#N)=C\C=[CH2:1]
product: C/[N:2]=C(C#N)/C=C\[CH3:1]
bonds: broken N2–H3; formed C1–H3
barrier: 1.27 ± 0.02 eV
reaction energy: -0.01 ± 0.02 eV

reactant: CN/[C:2](C#N)=C\C=[CH2:1]
product: CN[C:2]1(C#N)C=C[CH2:1]1
bonds: formed C1–C2
barrier: 2.36 ± 0.03 eV
reaction energy: +0.66 ± 0.02 eV

reactant: N#C/C(=C/C=[CH2:1])[NH:2][CH3:3]
product: N#CC(/C=C\[CH2:1][CH3:3])=[NH:2]
bonds: broken N2–C3; formed C1–C3
barrier: 3.11 ± 0.03 eV
reaction energy: -0.19 ± 0.02 eV

reactant: C=C/C=[C:1](/C#[N:2])[NH:3][CH3:4]
product: C=CC=[C:1]=C=[NH:2].[NH:3]=[CH2:4]
bonds: broken C1–N3, C4–H5; formed N2–H5
barrier: 3.34 ± 0.02 eV
reaction energy: +2.53 ± 0.02 eV


reactant: F[C:1]1(Cl)[N:2]=[N:3][CH2:4][CH2:5][P:6]1Br
product: F/[C:1](Cl)=[P:6]/Br.[CH2:4]=[CH2:5].[N:2]#[N:3]
bonds: broken C1–N2, N3–C4, C5–P6
barrier: 1.59 ± 0.03 eV
reaction energy: -0.47 ± 0.03 eV

reactant: F[C:1]1([Cl:2])N=N[CH2:3]CP1Br
product: F[C:1]1=NN=[CH:3]CP1Br.[ClH:2]
bonds: broken C1–Cl2, C3–H4; formed Cl2–H4
barrier: 1.88 ± 0.03 eV
reaction energy: +0.10 ± 0.03 eV

reactant: F[C:1]1(Cl)[N:2]=NCC[P:3]1Br
product: F/[C:1](Cl)=[N+:2]1\[N-]CC[P:3]1Br
bonds: broken C1–P3; formed N2–P3
barrier: 2.19 ± 0.09 eV
reaction energy: +0.68 ± 0.03 eV

reactant: F[C:1]1(Cl)N=N[CH2:2][CH2:3][P:4]1Br
product: Br[P:4]=[CH2:3].F/[C:1](Cl)=N\N=[CH2:2]
bonds: broken C1–P4, C2–C3
barrier: 2.24 ± 0.03 eV
reaction energy: +1.26 ± 0.03 eV

reactant: FC1(Cl)N=[N:1][CH2:2]CP1Br
product: FC1(Cl)N=[NH+:1][CH-:2]CP1Br
bonds: broken C2–H3; formed N1–H3
barrier: 2.27 ± 0.03 eV
reaction energy: -0.05 ± 0.03 eV

reactant: Cl[C:2]1([F:1])N=N[CH2:3]CP1Br
product: Cl[C:2]1=NN=[CH:3]CP1Br.[FH:1]
bonds: broken F1–C2, C3–H4; formed F1–H4
barrier: 2.46 ± 0.03 eV
reaction energy: -0.04 ± 0.03 eV


reactant: C=C(C[OH:1])C(=O)[C:2]#[C:3]C=O
product: C=C1C[O:1]/[C:2](=[CH:3]/C=O)C1=O
bonds: broken O1–H4; formed O1–C2, C3–H4
barrier: 2.29 ± 0.02 eV
reaction energy: -1.39 ± 0.02 eV

reactant: C=C(CO)C(C#C[CH:2]=O)=[O:1]
product: C=C(CO)C(=C=C=[C:2]=O)[OH:1]
bonds: broken C2–H3; formed O1–H3
barrier: 2.48 ± 0.02 eV
reaction energy: +0.63 ± 0.02 eV

reactant: C=[C:1]([CH2:2]O)[C:3](=O)C#[C:4]C=O
product: C=[C:1]=[CH:2]O.O=C[CH:4]=C=[C:3]=O
bonds: broken C1–C3, C2–H5; formed C4–H5
barrier: 2.58 ± 0.02 eV
reaction energy: +1.80 ± 0.02 eV

reactant: C=C(C[OH:1])C(C#[C:3]C=O)=[O:2]
product: C=C1C[O:1][C:3](C=O)=C=C1[OH:2]
bonds: broken O1–H4; formed O1–C3, O2–H4
barrier: 3.17 ± 0.02 eV
reaction energy: +0.64 ± 0.02 eV

reactant: C=C(C[OH:1])C(=O)[C:2]#[C:3]C=O
product: C=C1C[O:1][C:3](C=O)=[CH:2]C1=O
bonds: broken O1–H4; formed O1–C3, C2–H4
barrier: 3.72 ± 0.02 eV
reaction energy: -1.54 ± 0.02 eV

reactant: C=[C:1](C(=O)C#CC=O)[CH2:2][OH:3]
product: C=[CH:1]C(=O)C#CC=O.[CH2:2]=[O:3]
bonds: broken C1–C2, O3–H4; formed C1–H4
barrier: 4.17 ± 0.02 eV
reaction energy: +0.94 ± 0.02 eV


reactant: CC([B-](N)(Br)S[CH3:1])=[NH2+:2]
product: CC([B-](N)(Br)[S+]=[CH2:1])=[NH:2].[H:3][H:4]
bonds: broken C1–H3, N2–H4; formed H3–H4
barrier: 3.16 ± 0.03 eV
reaction energy: +2.37 ± 0.02 eV


reactant: C=C=[C:1]=CN=[CH2:2]
product: C=C=[C:1]1C=N[CH2:2]1
bonds: formed C1–C2
barrier: 1.35 ± 0.02 eV
reaction energy: -0.14 ± 0.02 eV

reactant: C(=C=[CH2:1])=CN=[CH2:2]
product: C1#C[CH2:1][CH2:2]N=C1
bonds: formed C1–C2
barrier: 1.49 ± 0.02 eV
reaction energy: +0.46 ± 0.02 eV

reactant: C=[C:1]=C=[CH:2][N:3]=[CH2:4]
product: C=[CH:1]C#[CH:2].[N:3]#[CH:4]
bonds: broken C2–N3, C4–H5; formed C1–H5
barrier: 1.81 ± 0.02 eV
reaction energy: -0.19 ± 0.02 eV

reactant: C=N[CH:2]=C=C=[CH2:1]
product: C=N[C:2]C#C[CH3:1]
bonds: broken C2–H3; formed C1–H3
barrier: 3.86 ± 0.02 eV
reaction energy: +0.58 ± 0.02 eV


reactant: C1O[CH:2]=[CH:3]O1.O=NC1O[BH:1]1
product: O=N[C@H]1O[B:1]1[C@H:2]1OCO[CH2:3]1
bonds: broken B1–H4; formed B1–C2, H4–C3
barrier: 0.83 ± 0.03 eV
reaction energy: -1.30 ± 0.03 eV

reactant: C1O[CH:5]=[CH:6]O1.O=[N:1][CH:2]1[BH:3][O:4]1
product: [BH:3]=[O:4].[O-][N+:1]1=[CH:2][C@H:5]2OCO[C@@H:6]12
bonds: broken C2–B3, C2–O4; formed N1–C6, C2–C5
barrier: 1.44 ± 0.09 eV
reaction energy: -2.01 ± 0.03 eV


reactant: CO[CH2:3][N+:2](C)(C)/C=[CH:1]/C1CC1
product: CO[CH2:3][CH:1](C=[N+:2](C)C)C1CC1
bonds: broken N2–C3; formed C1–C3
barrier: 1.84 ± 0.03 eV
reaction energy: -0.57 ± 0.03 eV


reactant: CN[C@@H]([C@@H](O)CN)[O:1][NH:2][OH:3]
product: CN[C@@H]([C@@H](O)CN)[OH:1].[NH:2]=[O:3]
bonds: broken O1–N2, O3–H4; formed O1–H4
barrier: 2.00 ± 0.03 eV
reaction energy: -0.12 ± 0.03 eV